Computed reactions and their energies (gas phase, electronic energies; reactants and products apart; closed-shell steps only; from a machine-learned potential, ±0.03 eV)

From C=CC(=C)C.CC(=N)C(F)(F)F
1. CC1=CCNC(C)(C(F)(F)F)C1; reaction energy -1.49 eV
2. C=C(C)C(C)NC(=C)C(F)(F)F; reaction energy -0.60 eV
3. C/C=C(/C)CCC(=N)C(F)(F)F; reaction energy -0.87 eV
From C=CC(=C)C.N=CCBr
1. CC1=CCNC(CBr)C1; reaction energy -1.52 eV
2. CC1=CCC(CBr)NC1; reaction energy -1.52 eV
3. C=CC(=C)CC(N)CBr; reaction energy -0.90 eV
4. C=CC(C)(C)N/C=C/Br; reaction energy -0.50 eV
5. C=CC(C)CN/C=C/Br; reaction energy -0.44 eV
6. C/C=C(/C)CC(Br)C=N; reaction energy -1.00 eV
7. CC(C)=CCC(Br)C=N; reaction energy -1.03 eV
From CS.N=CCC(=O)O
1. CSC(N)CC(=O)O; reaction energy -0.81 eV
2. CSC(O)(O)CC=N; reaction energy 0.09 eV
3. CSC(=O)CC=N.O; reaction energy 0.09 eV
From C#CCCC=N.CS
1. C=C(CCC=N)SC; reaction energy -1.55 eV
2. CS/C=C\CCC=N; reaction energy -1.52 eV